Loss of hydrogen chloride, calculated barrier and reaction energy (electronic energies, gas phase; products apart; closed-shell steps only; ±0.6 kcal/mol)

(barrier, reaction energy; kcal/mol)
- CC(C)C(C)(CCCl)NN → C=CC(C)(NN)C(C)C.Cl: 59, 21
- CC1(Cl)CCC(Cl)=C=C1N → CC1=CCC(Cl)=C=C1N.Cl: 50, 19
- C#COC(Cl)CCC → C#CO/C=C/CC.Cl: 54, 19
- C[C@H](Cl)[C@H](O)NO → C/C=C(\O)NO.Cl: 63, 18
- NC(O)(Cl)CCF → Cl.N=C(O)CCF: 20, 8
- NC(O)(Cl)CCF → Cl.NC(=O)CCF: 6, -4
- CP(C)C(N)(O)CCCl → C=CC(N)(O)P(C)C.Cl: 63, 19
- OC(O)C(Cl)N1CC1 → Cl.O=C(O)CN1CC1: 51, -4
- C[C@H](OCCO)[C@H](N)Cl → C/C(=C/N)OCCO.Cl: 79, 17
- O[C@H](CCS)[C@H](S)Cl → Cl.OC(C=S)CCS: 44, 17